Calculated reactions, lowest barriers found (gas phase, electronic energies; reactants and products apart; from a machine-learned potential)

From NCNC(=S)C1CO1
- NC/N=C(/S)C1CO1: ΔE +78 ± 2 kJ/mol, barrier 202 ± 2 kJ/mol
- N=C(SCN)C1CO1: ΔE +40 ± 2 kJ/mol, barrier 203 ± 2 kJ/mol
- [NH3+]C/N=C(/[S-])C1CO1: ΔE +164 ± 2 kJ/mol, barrier 220 ± 2 kJ/mol
- CC(=O)C(=S)NCN: ΔE -108 ± 2 kJ/mol, barrier 268 ± 9 kJ/mol

From CC1(C)OC[C@H]1[C@@H](N)S
- CC1(C)OC[C@H]1[C@@H]([NH3+])[S-]: ΔE +99 ± 3 kJ/mol, barrier 145 ± 3 kJ/mol
- C=O.CC(C)=CC(N)S: ΔE +66 ± 3 kJ/mol, barrier 257 ± 3 kJ/mol
- C=CC(N)S.CC(C)=O: ΔE +21 ± 3 kJ/mol, barrier 289 ± 3 kJ/mol
- CC1(C)CCO1.NC=S: ΔE +35 ± 3 kJ/mol, barrier 329 ± 3 kJ/mol
- CC1(C)[OH+]C[C-]1C(N)S: ΔE +355 ± 3 kJ/mol, barrier 376 ± 3 kJ/mol

From C=CC(=O)N=N.CN(C)N(C)C
- CN(C)N(C)CC/C=C(\O)N=N: ΔE -98 ± 4 kJ/mol, barrier 191 ± 9 kJ/mol